[R]c1ccc[nH]1 with phosphine (addition): calculated barriers against R (gas phase, electronic energies; relative to separate molecules; lowest routes found; ±3 kJ/mol)

R = dimethylamino: CN(C)c1ccc[nH]1.P → CN(C)C1(P)C=CCN1

| R | barrier (kJ/mol) | reaction energy (kJ/mol) |
|---|---|---|
| dimethylamino | 143 | 23 |
| methoxy | 163 | 9 |
| hydroxymethyl | 167 | 14 |
| tert-butyl | 174 | 25 |
| cyclopropyl | 175 | 22 |
| cyclobutyl | 177 | 21 |
| dimethylphosphino | 183 | 29 |
| cyanomethyl | 183 | 18 |
| chloromethyl | 184 | 20 |
| aminomethyl | 186 | 21 |
| H | 186 | 24 |
| methylsulfinyl | 188 | 10 |
| formyl | 201 | 51 |